Calculated reactions (gas phase, no zero-point energy; closed-shell steps only)

product, barrier (kcal/mol)

O=P(O)(O)O/C=C\c1ccco1
O=C/C=C1/OC=CC1P(=O)(O)O	48.5 ± 0.8  ([1,5] shift of a group)

---

CN(C)/C=C/OP(=O)(O)O
CN(C)C1COP(=O)(O)O1	28.5 ± 0.7
CN(C)/C=C/[OH+]P(=O)([O-])O	41.9 ± 0.7  ([1,3] hydrogen shift)
CN(C)/C=C/OP(=O)([O-])[OH2+]	45.6 ± 0.7  ([1,3] hydrogen shift)
C#CN(C)C.O=P(O)(O)O	58.4 ± 0.7

---

CO/C=C/OP(=O)(O)O
COC1COP(=O)(O)O1	44.2 ± 0.6

---

N/C=C\OP(=O)(O)O
N=CCOP(=O)(O)O	24.2 ± 0.6
OP1(O)(O)NC=CO1	35.8 ± 0.6
N/C=C\[OH+]P(=O)([O-])O	44.9 ± 0.6  ([1,3] hydrogen shift)
N=CC1OP1(O)(O)O	52.6 ± 0.6
NC1OP2(O)(O)OC12	61.5 ± 0.6

---

CS(=O)/C=C\OP(=O)(O)O
C[S+](/C=C\[O-])OP(=O)(O)O	36.6 ± 0.7  ([1,5] shift of a group)
C[S+](/C=C\O)OP(=O)([O-])O	38.9 ± 0.7
C[S+](O)/[C-]=C\OP(=O)(O)O	69.3 ± 0.7

---

CC(C)(C)CN=C=O
C=C(C)C.C=NC=O	74.9 ± 0.6
CCC(C)(C)N=C=O	80.7 ± 0.6
CC(C)(C)/C=N/C=O	81.4 ± 0.6  ([1,3] hydrogen shift)
CC1(C)CN=C(O)C1	81.6 ± 0.6
CC1(C)CNC(=O)C1	90.2 ± 0.6
CC(C)(C)C1N=C1O	100.1 ± 0.6

---

O=C=NCc1cccs1
C=C1SC=CC1OC#N	50.8 ± 0.6  ([3,3] sigmatropic shift)
C1=C[C@]23CN=C2O[C@H]1S3	77.6 ± 0.6
O=C1N=C[C@H]2SC=C[C@@H]12	79.6 ± 0.6
OC1=NCc2sccc21	83.6 ± 0.7
O[C]/N=C\c1cccs1	91.4 ± 0.6  ([1,4] hydrogen shift)
O=C=NCC=C=CC=S	105.4 ± 0.7
C=C=CC(=S)CN=C=O	106.9 ± 0.6

---

O=C=NCC=O
O=C1N=CCO1	43.2 ± 0.4
O=c1[nH]cco1	60.3 ± 0.5
O=C=N/C=C/O	69.4 ± 0.4  ([1,3] hydrogen shift)
O=CN1CC1=O	83.4 ± 0.5
C=C=O.N#CO	83.6 ± 0.4  (loss of ketene)
O=COC1=NC1	85.0 ± 0.4
O=C1CNC1=O	94.1 ± 0.5

---

Nc1ccc(CN=C=O)cc1
C=C1C=CC(N)=CC1OC#N	53.7 ± 0.8  ([3,3] sigmatropic shift)
N=C1C=CC(CN=C=O)=CC1	81.0 ± 0.8  ([1,3] hydrogen shift)
NC1=C[C@H]2C(=O)N=C[C@H]2C=C1	82.6 ± 0.8

---

CC(=O)OCN=C=O
C=NC(=O)OC(C)=O	32.1 ± 0.6  ([3,3] sigmatropic shift)
C=O.CC(=O)OC#N	59.3 ± 0.6  (loss of formaldehyde)
C=O.CC(=O)N=C=O	62.6 ± 0.6  (loss of formaldehyde)
CC12OCN1C(=O)O2	65.4 ± 0.6
C=C(O)OCN=C=O	75.1 ± 0.6  ([1,3] hydrogen shift)
C=C1OCNC(=O)O1	79.9 ± 0.6

---

N#Cc1ccc(CN=C=O)cc1
N#CC1=C[C@H]2C(=O)N=C[C@@H]2C=C1	81.3 ± 0.9
N#CC1=C[C@H]2C(=O)N=C[C@H]2C=C1	83.4 ± 0.8
N#Cc1ccc(C=N)cc1.[C-]#[O+]	88.4 ± 0.8  (loss of carbon monoxide)
N#Cc1ccc(/C=N\[C]O)cc1	91.8 ± 0.8  ([1,4] hydrogen shift)
N#CC1=CC/C(=C\N=C=O)C=C1	102.8 ± 0.8  (hydrogen shift)

---

C=C(C)CN=C=O
C=C(C)COC#N	45.1 ± 0.5  ([3,3] sigmatropic shift)
CC12CC(=O)N1C2	47.4 ± 0.5
CC1C=NC(=O)C1	60.8 ± 0.5
CC1(OC#N)CC1	74.9 ± 0.5
CC1=CC(O)=NC1	79.5 ± 0.5
C=C1CN=C(O)C1	82.2 ± 0.5